Calculated reactions (electronic energies, gas phase; relative to separate molecules; closed-shell steps only; from a machine-learned potential)

reactant: C#COCPC.NC1=CC(Cl)O1
product: CPCO/C=C/[C@H]1C(=N)O[C@@H]1Cl
barrier: 130 ± 4 kJ/mol

reactant: C#COCPC.NC1=CC(Cl)O1
product: C=C(OCPC)/C(N)=C\C(=O)Cl
barrier: 203 ± 4 kJ/mol

---

reactant: C/C=C(\C)O/C=N/C
product: CC#CC.CNC=O
barrier: 220 ± 2 kJ/mol

reactant: C/C=C(\C)O/C=N/C
product: C=C=CC.CNC=O
barrier: 226 ± 2 kJ/mol

reactant: C/C=C(\C)O/C=N/C
product: C=C1O[C@H](NC)[C@@H]1C
barrier: 247 ± 2 kJ/mol

---

reactant: C[C@H]1ON[C@@H](N)[C@@H]1[C@H](C)O
product: C[C@H]1ON=C[C@@H]1[C@H](C)O.N
barrier: 236 ± 3 kJ/mol

reactant: C[C@H]1ON[C@@H](N)[C@@H]1[C@H](C)O
product: C[C@@H](ON)[C@H](C=N)[C@H](C)O
barrier: 241 ± 3 kJ/mol

reactant: C[C@H]1ON[C@@H](N)[C@@H]1[C@H](C)O
product: C=C[C@@H]1[C@@H](C)ON[C@H]1N.O
barrier: 294 ± 3 kJ/mol

reactant: C[C@H]1ON[C@@H](N)[C@@H]1[C@H](C)O
product: C[C@H]1ON[C@@H]([NH3+])[C-]1[C@H](C)O
barrier: 302 ± 3 kJ/mol

reactant: C[C@H]1ON[C@@H](N)[C@@H]1[C@H](C)O
product: C/C=C1\[C@@H](C)ON[C@H]1N.O
barrier: 305 ± 3 kJ/mol

reactant: C[C@H]1ON[C@@H](N)[C@@H]1[C@H](C)O
product: C/C=C(\[C@H](C)O)[C@H](N)NO
barrier: 363 ± 3 kJ/mol

reactant: C[C@H]1ON[C@@H](N)[C@@H]1[C@H](C)O
product: CC=O.C[C@@H]1C[C@H](N)NO1
barrier: 399 ± 3 kJ/mol

---

reactant: C/C(F)=C1/C=NCCC1
product: CC(F)C1=CN=CCC1
barrier: 284 ± 3 kJ/mol

reactant: C/C(F)=C1/C=NCCC1
product: C=C=C1C=NCCC1.F
barrier: 302 ± 3 kJ/mol

reactant: C/C(F)=C1/C=NCCC1
product: C/C(F)=C1/[C]NCCC1
barrier: 343 ± 3 kJ/mol

reactant: C/C(F)=C1/C=NCCC1
product: C[C@H](F)[C@@]12C=NC[C@@H]1C2
barrier: 399 ± 9 kJ/mol

reactant: C/C(F)=C1/C=NCCC1
product: C=C(F)C1=CNCCC1
barrier: 407 ± 3 kJ/mol

reactant: C/C(F)=C1/C=NCCC1
product: C=C(F)C(=C)/C=N\CC
barrier: 434 ± 3 kJ/mol

---

reactant: CC(C)(Br)C1=NNO1
product: CC(C)(Br)C(=O)N=N
barrier: 80 ± 2 kJ/mol

reactant: CC(C)(Br)C1=NNO1
product: Br.CC(C)=C1N=NO1
barrier: 197 ± 2 kJ/mol

reactant: CC(C)(Br)C1=NNO1
product: CC(C)(Br)C1=[NH+][N-]O1
barrier: 206 ± 2 kJ/mol

reactant: CC(C)(Br)C1=NNO1
product: CC(C)(Br)C#[N+]N[O-]
barrier: 233 ± 2 kJ/mol

---

reactant: C=C=C(/C=N/C)SCC
product: C=C.C=CC(=S)/C=N/C
barrier: 187 ± 3 kJ/mol

reactant: C=C=C(/C=N/C)SCC
product: C#C/C(=C\NC)SCC
barrier: 192 ± 3 kJ/mol

reactant: C=C=C(/C=N/C)SCC
product: C=NC1C(C)=C1SCC
barrier: 259 ± 3 kJ/mol

reactant: C=C=C(/C=N/C)SCC
product: C=C/C(=C\N=C)SCC
barrier: 305 ± 3 kJ/mol

---

reactant: C=C(CO)C(=C)OCO
product: C=C(CO)C(C)=O.C=O
barrier: 136 ± 2 kJ/mol

reactant: C=C(CO)C(=C)OCO
product: OCOC1=C(CO)CC1
barrier: 194 ± 2 kJ/mol

reactant: C=C(CO)C(=C)OCO
product: C=C(O)C(=C)CO.C=O
barrier: 196 ± 2 kJ/mol

reactant: C=C(CO)C(=C)OCO
product: C=C=C(C)CO.O=CO
barrier: 251 ± 2 kJ/mol

reactant: C=C(CO)C(=C)OCO
product: C=C(CO)C1COCO1
barrier: 330 ± 2 kJ/mol

reactant: C=C(CO)C(=C)OCO
product: C#CC(=C)CO.OCO
barrier: 341 ± 2 kJ/mol

reactant: C=C(CO)C(=C)OCO
product: C=C1COCC1OCO
barrier: 348 ± 2 kJ/mol

---

reactant: N#CC1=COCC1(F)Cl
product: N#CC1=C(F)COC1Cl
barrier: 191 ± 3 kJ/mol

reactant: N#CC1=COCC1(F)Cl
product: Cl.N#Cc1cocc1F
barrier: 194 ± 3 kJ/mol

reactant: N#CC1=COCC1(F)Cl
product: N#C/C(C=O)=C(\F)CCl
barrier: 230 ± 3 kJ/mol

reactant: N#CC1=COCC1(F)Cl
product: F.N#Cc1cocc1Cl
barrier: 231 ± 3 kJ/mol

reactant: N#CC1=COCC1(F)Cl
product: N#CC1=C(Cl)COC1F
barrier: 240 ± 3 kJ/mol

reactant: N#CC1=COCC1(F)Cl
product: N#C/C(C=O)=C(\Cl)CF
barrier: 283 ± 3 kJ/mol